[R]c1ccccn1 with hydrogen bromide (addition): computed barriers against R (gas phase, electronic energies; relative to separate molecules; lowest routes found; from a machine-learned potential, ±0.03 eV)

R = dimethylamino: Br.CN(C)c1ccccn1 → CN(C)C1=NCC=CC1Br

| R | barrier (eV) | reaction energy (eV) |
|---|---|---|
| methoxy | 1.66 | +0.42 |
| dimethylamino | 1.62 | +0.47 |
| trifluoromethyl | 1.86 | +0.67 |
| fluoro | 1.81 | +0.50 |
| methylsulfonyl | 1.86 | +0.64 |
| chloromethyl | 1.66 | +0.49 |
| cyano | 1.86 | +0.65 |
| carbamoyl | 1.78 | +0.62 |